Calculated reactions and barriers (gas phase, no zero-point energy; machine-learned potential, ±1.8 kJ/mol)

C[C@@H:1]1N=C[C@H:2]1N>>C/[CH:1]=N/C=[CH:2]/N
broken C1–C2
Ea = 107 kJ/mol, ΔE -37 kJ/mol

C[C@@H:1]1N=C[C@H:2]1N>>C/[CH:1]=N\C=[CH:2]/N
broken C1–C2
Ea = 193 kJ/mol, ΔE -54 kJ/mol